Computed reactions, easiest found (gas phase, no zero-point energy; products apart; ±0.7 kcal/mol)

# COC(=O)COP(=O)(O)O
→ COC1(O)COP(=O)(O)O1: ΔE = +15.7 kcal/mol, Ea = 29.7 kcal/mol
→ COC(=O)C[OH+]P(=O)([O-])O: ΔE = +30.8 kcal/mol, Ea = 46.4 kcal/mol  ([1,3] hydrogen shift)
→ CO.O=C1COP(=O)(O)O1: ΔE = +23.6 kcal/mol, Ea = 47.4 kcal/mol  (loss of methanol)
→ COP(=O)(O)OCC(=O)O: ΔE = +2.9 kcal/mol, Ea = 84.1 kcal/mol